Computed activation energies (gas phase, electronic energies; relative to separate molecules; machine-learned potential, ±0.9 kcal/mol)

C=C=CC(N)S.N=CN=C=C=O

| product | barrier (kcal/mol) |
|---|---|
| C=C1/C(=N\C=N)C(=O)[C@H]1[C@H](N)S | 6 |